[R]C=CC#N with methylborane (addition): calculated barriers for 7 substituents R (electronic energies, gas phase; relative to separate molecules; lowest routes found; ±0.6 kcal/mol)

R = methylthio: BC.CS/C=C/C#N → CBC(C#N)CSC

| R | barrier (kcal/mol) | reaction energy (kcal/mol) |
|---|---|---|
| ethyl | -2 | -34 |
| methylthio | -2 | -30 |
| H | -2 | -36 |
| oxiranyl | 0 | -35 |
| 4-pyridyl | 0 | -33 |
| isopropenyl | 0 | -30 |
| chloro | 2 | -36 |